Loss of methylamine, calculated barrier and reaction energy (electronic energies, gas phase; products apart; closed-shell steps only; from a machine-learned potential, ±0.5 kcal/mol)

(barrier, reaction energy; kcal/mol)
CNC(C)(O)SCO>>CC(=O)SCO.CN  29.7  -0.8
CN[C@H](O)[C@@H](O)C=N>>CN.N=CC(O)C=O  38.0  +19.5
CNC(C)(O)ON>>CC(=O)ON.CN  38.1  +1.8
C=CNSNC>>C=CN=S.CN  49.7  +31.6
CC[C@H]1OC(=S)OC[C@@H]1NC>>CCC1=CCOC(=S)O1.CN  68.2  +16.3
CN[C@H](C)[C@@H](P)Cl>>C=CC(P)Cl.CN  75.8  +22.2